Calculated reaction path (gas phase, no zero-point energy; machine-learned potential, ±3 kJ/mol)

NC(=C=C=NCCBr)CO → N=C(C=C=NCCBr)CO ([1,3] hydrogen shift)

Reactant (Å):
N -2.02 -1.28 -1.77
C -1.41 -0.15 -1.33
C -0.33 -0.12 -0.55
C 0.68 0.27 0.12
N 1.66 0.63 0.78
C 2.52 -0.36 1.42
C 2.49 -0.12 2.91
Br 3.69 -1.36 3.81
C -1.98 1.13 -1.89
O -3.37 0.93 -2.15
H -1.77 -2.14 -1.33
H -2.96 -1.18 -2.11
H 2.20 -1.38 1.19
H 3.54 -0.22 1.05
H 1.50 -0.29 3.33
H 2.84 0.88 3.16
H -1.45 1.37 -2.81
H -1.82 1.93 -1.17
H -3.68 1.66 -2.70

Transition state (Å), 184 kJ/mol above it:
N -2.44 -1.13 -1.60
C -1.59 -0.30 -1.05
C -0.33 -0.96 -1.10
C 0.86 -0.57 -0.75
N 2.04 -0.28 -0.58
C 2.79 -0.57 0.64
C 2.23 0.22 1.80
Br 3.28 -0.10 3.39
C -1.94 1.05 -0.54
O -3.30 1.30 -0.82
H -1.36 -1.86 -1.71
H -3.42 -0.89 -1.70
H 2.75 -1.64 0.85
H 3.83 -0.29 0.47
H 1.21 -0.09 2.03
H 2.26 1.29 1.61
H -1.28 1.78 -1.01
H -1.74 1.07 0.54
H -3.52 2.19 -0.52

Product (Å), at -49 kJ/mol:
N -2.50 -1.52 -1.86
C -1.59 -0.84 -1.30
C -0.19 -1.20 -1.51
C 0.82 -0.54 -0.96
N 1.73 0.13 -0.52
C 2.34 -0.15 0.78
C 2.19 1.09 1.64
Br 3.05 0.80 3.35
C -1.85 0.36 -0.41
O -3.24 0.53 -0.29
H 0.02 -2.04 -2.16
H -3.41 -1.13 -1.61
H 1.89 -1.01 1.27
H 3.40 -0.35 0.61
H 1.15 1.31 1.85
H 2.67 1.95 1.19
H -1.37 1.24 -0.85
H -1.38 0.18 0.57
H -3.41 1.37 0.15

Changing bonds at start, saddle and product (Å; atoms numbered as listed): N1–H11 1.00, 1.31, 2.60; C3–H11 2.61, 1.50, 1.08


O=CCO[B-]12CC1[N+]2=S → O=CCOB1C[C]N1S

Reactant (Å):
O 1.29 0.95 1.59
C 2.06 0.15 1.12
C 1.61 -1.05 0.33
O 0.22 -1.25 0.44
B -0.62 -0.33 -0.01
C -0.71 0.97 -0.93
C -2.17 0.76 -0.61
N -2.11 -0.32 0.16
S -3.25 -1.24 0.94
H 3.15 0.27 1.22
H 2.11 -1.94 0.71
H 1.92 -0.91 -0.71
H -0.45 0.87 -1.98
H -0.27 1.89 -0.53
H -3.09 1.27 -0.88

Transition state (Å), 211 kJ/mol above it:
O 1.38 0.98 1.58
C 2.15 0.21 1.07
C 1.71 -1.00 0.28
O 0.33 -1.23 0.41
B -0.55 -0.32 -0.02
C -0.67 0.98 -0.94
C -2.17 0.74 -0.61
N -2.02 -0.32 0.16
S -3.54 -0.87 0.72
H 3.24 0.35 1.14
H 2.23 -1.88 0.64
H 1.99 -0.84 -0.77
H -0.45 0.90 -2.00
H -0.29 1.92 -0.55
H -3.63 0.47 -0.27

Product (Å), at 124 kJ/mol:
O 1.39 0.94 1.68
C 2.12 0.12 1.19
C 1.63 -1.03 0.35
O 0.23 -1.15 0.40
B -0.53 -0.18 -0.14
C -0.51 1.08 -1.07
C -2.07 1.01 -0.87
N -1.99 -0.07 -0.06
S -3.29 -0.89 0.68
H 3.22 0.17 1.31
H 2.06 -1.96 0.72
H 1.99 -0.88 -0.67
H -0.23 0.97 -2.12
H -0.09 2.01 -0.68
H -4.20 -0.06 0.16

Bond lengths, start to saddle to product (Å; atoms in order): B5–C7 1.99, 2.02, 2.07; C7–H15 1.08, 1.52, 2.60; S9–H15 3.11, 1.67, 1.34